Lowest calculated barriers found (gas phase, no zero-point energy; products apart; closed-shell steps only; machine-learned potential)

Reactions of NC[C@@H](F)C1=NCC(=O)[C@H]1F

| product | barrier (kcal/mol) | reaction energy (kcal/mol) | kind |
|---|---|---|---|
| C=C(F)C1=NCC(=O)C1F.N | 61 ± 1 | 14 ± 1 | loss of ammonia |
| C=N/C(=C(/F)C=O)C(F)CN | 69 ± 1 | 23 ± 1 |  |
| F.NCC(F)C1=CC(=O)C=N1 | 70 ± 1 | 10 ± 1 | loss of hydrogen fluoride |
| NCC(F)C(=C\F)/N=C\C=O | 72 ± 2 | 24 ± 1 |  |
| F.NC/C=C1/N=CC(=O)C1F | 89 ± 1 | 12 ± 1 | loss of hydrogen fluoride |